Substituent effects on [R]C1C=CCC1 with hydrogen sulfide (addition), calculated (gas phase, electronic energies; relative to separate molecules; lowest routes found; ±0.03 eV)

R = oxiranyl: C1=C[C@@H]([C@@H]2CO2)CC1.S → S[C@@H]1CCC[C@@H]1[C@@H]1CO1

| R | barrier (eV) | reaction energy (eV) |
|---|---|---|
| silyl | 1.87 | -0.80 |
| methyl | 1.88 | -0.82 |
| oxiranyl | 1.91 | -0.79 |
| fluoromethyl | 1.92 | -0.79 |
| formyl | 1.98 | -0.78 |
| cyclopropyl | 2.05 | -0.82 |